Ring closure (ring of 4): 6 computed examples (electronic energies, gas phase; closed-shell steps only)

(barrier, reaction energy; eV)
C=C(O)/C(=C/F)CNN → NNCC1=C(O)CC1F: 1.55 ± 0.03, 0.15 ± 0.03
N=C/C=C(\N)N=O → N=CC1ON=C1N: 1.86 ± 0.09, 0.36 ± 0.02
C=CC1=C[C@@H](O)C(C)(C)[C@@H]1F → CC1(C)[C@H](F)C2=CC[C@H]2[C@H]1O: 2.26 ± 0.03, 1.07 ± 0.03
N/C=N/C1=COC1 → N[C@@H]1N=C2CO[C@H]21: 2.30 ± 0.02, 1.80 ± 0.02
N=CC1=COC(=O)CO1 → O=C1COC2=CNC2O1: 2.50 ± 0.03, 1.23 ± 0.03
C=C1CNNC1=O → C1NNC2=C1CO2: 3.35 ± 0.02, 2.68 ± 0.02